Calculated start, saddle point and product (gas phase, electronic energies; ±0.6 kcal/mol)

C[C@@]1(CF)S[C@H]1N → CC([S-])(C=[NH2+])CF (ring opening)

15
reactant, positions in Å
C -0.79 0.03 1.29
C 0.07 -0.40 0.13
C 1.41 -0.96 0.52
F 2.10 -0.02 1.28
S -0.70 -1.38 -1.20
C 0.03 0.35 -1.14
N -0.76 1.51 -1.28
H -1.78 0.33 0.97
H -0.91 -0.81 1.98
H -0.32 0.85 1.82
H 1.29 -1.85 1.13
H 2.01 -1.19 -0.36
H 0.95 0.40 -1.70
H -0.92 1.73 -2.25
H -1.66 1.42 -0.82

15
transition state, 24.9 kcal/mol above the reactant
C -0.71 0.08 1.35
C -0.04 -0.42 0.06
C 1.31 -1.05 0.37
F 2.17 -0.09 0.92
S -1.07 -1.60 -0.87
C 0.16 0.71 -0.88
N -0.83 1.25 -1.49
H -1.66 0.54 1.12
H -0.89 -0.79 1.97
H -0.07 0.79 1.89
H 1.18 -1.85 1.09
H 1.77 -1.43 -0.54
H 1.15 1.13 -1.05
H -0.72 2.01 -2.13
H -1.70 0.71 -1.44

15
product, +17.4 kcal/mol relative to the reactant
C -0.63 0.17 1.51
C -0.18 -0.31 0.13
C 1.16 -1.05 0.24
F 2.15 -0.20 0.76
S -1.36 -1.40 -0.69
C 0.06 0.90 -0.72
N -0.57 0.95 -1.83
H -1.57 0.70 1.44
H -0.79 -0.70 2.15
H 0.12 0.81 1.98
H 1.05 -1.89 0.92
H 1.49 -1.39 -0.74
H 0.74 1.68 -0.42
H -0.47 1.72 -2.47
H -1.19 0.01 -1.89

Bond lengths, start to saddle to product (Å; atoms in order): S5-C6 1.88, 2.62, 2.70


C=CCN[C@H](O)[C@H](Cl)Br → C=CCN.O=CC(Cl)Br

18
reactant, positions in Å
C -1.83 2.37 -1.31
C -0.72 2.05 -0.64
C -0.65 0.93 0.34
N 0.34 -0.06 -0.10
C 0.58 -1.09 0.88
O 1.41 -0.61 1.90
C 1.21 -2.33 0.25
Cl 2.71 -1.96 -0.59
Br -0.06 -3.21 -0.93
H -2.75 1.82 -1.16
H -1.84 3.19 -2.02
H 0.20 2.60 -0.81
H -0.31 1.31 1.31
H -1.64 0.49 0.48
H 0.05 -0.46 -0.98
H -0.33 -1.43 1.39
H 2.13 -0.14 1.45
H 1.44 -3.05 1.03

18
transition state, 37.0 kcal/mol above the reactant
C -1.62 2.25 -1.54
C -0.73 2.03 -0.58
C -0.75 0.81 0.29
N 0.52 0.07 0.17
C 0.73 -1.08 1.15
O 1.74 -0.53 1.85
C 1.09 -2.37 0.41
Cl 2.45 -2.17 -0.69
Br -0.48 -3.03 -0.55
H -2.41 1.54 -1.74
H -1.58 3.14 -2.15
H 0.07 2.75 -0.39
H -0.84 1.08 1.34
H -1.58 0.16 0.02
H 0.72 -0.18 -0.80
H -0.21 -1.26 1.69
H 1.46 0.38 0.86
H 1.35 -3.14 1.13

18
product, +14.8 kcal/mol relative to the reactant
C -1.76 2.36 -1.76
C -0.85 2.19 -0.80
C -0.75 0.97 0.05
N 0.50 0.22 -0.10
C 0.96 -1.52 1.81
O 1.85 -0.98 2.42
C 1.24 -2.64 0.81
Cl 2.62 -2.30 -0.21
Br -0.35 -3.05 -0.21
H -2.51 1.60 -1.95
H -1.79 3.25 -2.37
H -0.10 2.96 -0.63
H -0.83 1.24 1.11
H -1.58 0.29 -0.17
H 0.64 -0.03 -1.08
H -0.10 -1.34 2.02
H 1.29 0.78 0.17
H 1.46 -3.55 1.36

Bond lengths, start to saddle to product (Å; atoms in order): N4-C5 1.43, 1.52, 2.62; O6-H17 0.96, 1.37, 2.91; N4-H17 2.37, 1.21, 1.01